Calculated reactions (gas phase, electronic energies; relative to separate molecules; machine-learned potential)

reaction, barrier (kcal/mol)
C=CC(=C)C.COCOC(C)=O>>C=C(C)CCOC(=C)OCOC  52.8 ± 0.5
C=CC(=C)C.COCOC(C)=O>>COC(CC=C(C)C)OC(C)=O  54.5 ± 2.1
C=CC(=C)C.COCOC(C)=O>>C/C=C(/C)CC(OC)OC(C)=O  55.0 ± 2.1
C=CC(=C)C.COCOC(C)=O>>C=C=C(C)COC(C)OCOC  71.9 ± 0.5